Easiest reactions found, calculated (electronic energies, gas phase; relative to separate molecules; products apart, ions in contact; closed-shell steps only)

# C=CSC(C=C)Oc1ccccc1

| product | barrier (kJ/mol) | reaction energy (kJ/mol) |
|---|---|---|
| S=CCC/C=C/Oc1ccccc1 | 114 ± 4 | -19 ± 4 |
| S=CCC/C=C\Oc1ccccc1 | 120 ± 4 | -23 ± 4 |
| C=CS/C=C/CC1C=CC=CC1=O | 150 ± 4 | 31 ± 4 |
| C/C=C\Oc1ccccc1.C=C=S | 178 ± 4 | 74 ± 4 |
| C=C=COc1ccccc1.CC=S | 246 ± 4 | 141 ± 4 |


# CCN(C)C(C)=C=NN

| product | barrier (kJ/mol) | reaction energy (kJ/mol) |
|---|---|---|
| CCN(C)/C(C)=C/N=N | 182 ± 3 | -72 ± 3 |
| C=NCC.CC#CNN | 256 ± 3 | 125 ± 3 |


# C=C=C(/C=C/C)CC

| product | barrier (kJ/mol) | reaction energy (kJ/mol) |
|---|---|---|
| C#C/C(=C\CC)CC | 211 ± 1 | 8 ± 1 |
| C=CC1C(C)=C1CC | 265 ± 1 | 73 ± 1 |
| CCC1=CC(C)C=C1 | 295 ± 1 | -121 ± 1 |
| C=C1/C(=C/CC)C1C | 317 ± 9 | 71 ± 1 |
| CCC1=CCC(C)=C1 | 436 ± 1 | -130 ± 1 |


# CC[C@H]1CCO[C@@]1(N)Cl

| product | barrier (kJ/mol) | reaction energy (kJ/mol) |
|---|---|---|
| CCC1CCOC1=N.Cl | 53 ± 3 | 38 ± 3 |
| CCC(CCCl)C(N)=O | 211 ± 3 | -55 ± 3 |
| CC[C@]1(Cl)CCO[C@H]1N | 230 ± 3 | 13 ± 3 |
| CCC(CCO)C(=N)Cl | 244 ± 3 | 46 ± 3 |
| CCC(CCN)C(=O)Cl | 309 ± 3 | 1 ± 3 |
| CC/C(CCO)=C(\N)Cl | 337 ± 3 | 75 ± 3 |


# C/[O+]=C(/O)CC1CCC1

| product | barrier (kJ/mol) | reaction energy (kJ/mol) |
|---|---|---|
| CO.[O+]#CCC1CCC1 | 210 ± 2 | 84 ± 2 |


# C#CC1(C)C(=O)CP1C

| product | barrier (kJ/mol) | reaction energy (kJ/mol) |
|---|---|---|
| C#C/C(C)=P/C.C=C=O | 203 ± 3 | 145 ± 3 |
| C#CC1(C)C(O)=CP1C | 299 ± 3 | 50 ± 3 |
| C=C=C(C)P(C)C=C=O | 300 ± 9 | 9 ± 3 |


# COC(=O)CS.NC1=N[C]SC1

| product | barrier (kJ/mol) | reaction energy (kJ/mol) |
|---|---|---|
| COC(=O)CSC1N=C(N)CS1 | 3 ± 4 | -246 ± 4 |
| COC(=O)CS[C]/N=C(/N)CS | 101 ± 4 | -47 ± 4 |
| COC(=O)CS.N=C1CS[C]N1 | 112 ± 4 | -53 ± 4 |


# C=CCS/C=C/c1ccncc1

| product | barrier (kJ/mol) | reaction energy (kJ/mol) |
|---|---|---|
| C=CCC(C=S)c1ccncc1 | 107 ± 4 | 8 ± 4 |
| C=CCS[C@H]1C=C2C=CN=C[C@@H]21 | 238 ± 4 | 188 ± 4 |
| C=C=C.S=CCc1ccncc1 | 256 ± 4 | 155 ± 4 |